Calculated reactions, lowest barriers found (gas phase, no zero-point energy; reactants and products apart; machine-learned potential, ±0.8 kcal/mol)

**CC(C)(CC(=O)F)ON**

| product | barrier (kcal/mol) | reaction energy (kcal/mol) |
|---|---|---|
| CC1(C)CC(O)(F)NO1 | 37.9 | 0.5 |
| CC(C)(C=C=O)ON.F | 57.4 | 31.8 |
| CC(C)(/C=C(\O)F)ON | 82.5 | 26.8 |

**CN/C=C(/C)S.F[C@@]12C[C@@H]1C=N2**

| product | barrier (kcal/mol) | reaction energy (kcal/mol) |
|---|---|---|
| CN[C@H](C(C)=S)N1C[C@H]2C[C@]21F | 16.0 | -24.4 |
| CN/C=C(/C)S/C=N\C1(F)CC1 | 65.1 | -48.3 |

**C[C@@H]1C[C@H](O)C[C@@]1(O)C(N)=O**

| product | barrier (kcal/mol) | reaction energy (kcal/mol) |
|---|---|---|
| C[C@@H]1C[C@H](O)C[C@]12O[C@]2(N)O | 52.2 | 35.8 |
| C[C@@H]1C[C@H](O)C[C@@]1(O)C(=N)O | 52.3 | 15.7 |
| CC(C)C(O)(CC=O)C(N)=O | 91.3 | 7.8 |

**CCC1=CC(=O)OC1=O.O=[O+][O-]**

| product | barrier (kcal/mol) | reaction energy (kcal/mol) |
|---|---|---|
| CC[C@@]12OOO[C@@H]1C(=O)OC2=O | 7.2 | -45.6 |